Calculated reactions (electronic energies, gas phase; relative to separate molecules; closed-shell steps only; machine-learned potential)

From COCO[N+](=O)/C=C/P(C)C
→ COCO/[N+](O)=C/C#P(C)C: barrier 36 ± 1 kcal/mol  ([1,4] hydrogen shift)
→ C#CP(C)C.C=[O+]C.O=NO: barrier 55 ± 1 kcal/mol
→ COCO.CP(C)C=C=[N+]=O: barrier 62 ± 1 kcal/mol

---

From CCC(/C=C(/N)Cl)C(C)C
→ CCC(C=C=N)C(C)C.Cl: barrier 40 ± 1 kcal/mol  (loss of hydrogen chloride)
→ CCC(CC(=N)Cl)C(C)C: barrier 64 ± 1 kcal/mol  ([1,3] hydrogen shift)
→ C=CC.CC/C=C\C(N)Cl: barrier 71 ± 1 kcal/mol  (loss of propene)

---

From N=C1NCCNC1=O
→ N=C1NCCN=C1O: barrier 46 ± 1 kcal/mol  ([1,3] hydrogen shift)
→ NC1=NCCNC1=O: barrier 48 ± 1 kcal/mol  ([1,3] hydrogen shift)
→ N=CCNC(=N)C=O: barrier 90 ± 1 kcal/mol
→ C=CNC(=N)C(=N)O: barrier 91 ± 1 kcal/mol
→ N=C1N2CCNC12O: barrier 93 ± 1 kcal/mol
→ C=CNC(=N)C(N)=O: barrier 94 ± 1 kcal/mol
→ C=NC(=O)C(=N)NC: barrier 117 ± 1 kcal/mol

---

From CC(CS)SCl.C[C@@H]1OC[C@@H]1N
→ C[C@H](SC[C@H](C)SCl)[C@@H](N)CO: barrier 55 ± 2 kcal/mol
→ CC(=S)CS.COC(C)C=N.Cl: barrier 68 ± 1 kcal/mol  (loss of hydrogen chloride)

---

From Cn1[nH]cn[nH]o1
→ C/N=[NH+]\C=N/N[O-]: barrier 29 ± 1 kcal/mol  (ring opening)
→ CN=O.N=CN=N: barrier 31 ± 1 kcal/mol  (retro-[4+2] cycloaddition)

---

From C=C/C(=C\O)C(=C)CC
→ C=C(CC)/C(C=O)=C/C: barrier 25 ± 1 kcal/mol  ([1,5] hydrogen shift)

---

From C#CCCNO.CC#CC(C)Cl
→ C#CCCNO/C(C)=C/C(C)Cl: barrier 55 ± 1 kcal/mol  (addition)

---

From CCCC(Cl)C1=CNO1
→ CCCC(Cl)C(=O)C=N: barrier 20 ± 1 kcal/mol  (ring opening)
→ CC/C=C/C1=CNO1.Cl: barrier 50 ± 1 kcal/mol  (loss of hydrogen chloride)
→ CCC[C@@H](Cl)[C@@H]1[C]NO1: barrier 60 ± 1 kcal/mol  ([1,2] hydrogen shift)